Easiest reactions found, calculated (electronic energies, gas phase; products apart)

**C1=NCNON1**

| product | barrier (kJ/mol) | reaction energy (kJ/mol) |
|---|---|---|
| [NH-]/C=N\C[NH+]=O | 65 ± 2 | +45 ± 2 |
| [O-][NH+]1CN=CN1 | 93 ± 9 | -22 ± 2 |
| C=NC=N.N=O | 99 ± 2 | +41 ± 9 |
| N/C=N\C=[NH+]/[O-] | 172 ± 2 | -157 ± 2 |
| C1=NC[NH2+]O[N-]1 | 204 ± 2 | +117 ± 2 |